[1,3] hydrogen shift, calculated (gas phase, no zero-point energy; closed-shell steps only; machine-learned potential)

barrier, reaction energy in kJ/mol
- C=C(C)C(F)(CC(O)=S)OC → C=C(C)C(F)(CC(=O)S)OC: 141 ± 3, -10 ± 3
- C/N=C(/N)C(O)F → CNC(=N)C(O)F: 197 ± 2, -25 ± 2
- S=C1CC=CCO1 → SC1=CC=CCO1: 223 ± 2, 26 ± 2
- C/C(O)=C(/C)C(C)(Cl)Cl → CC(=O)C(C)C(C)(Cl)Cl: 231 ± 3, -54 ± 3
- C=C(S)CO/C=C/O → CC(=S)CO/C=C/O: 238 ± 2, -11 ± 2
- C=CC(=C)NC → C=C/C(C)=N\C: 259 ± 2, -6 ± 2
- C=C(N)[C@@H](C)[C@H](C)Cl → CC(=N)[C@@H](C)[C@H](C)Cl: 265 ± 2, -12 ± 2
- CC1=NCCC(C)C1 → C=C1CC(C)CCN1: 274 ± 2, 23 ± 2
- CC(=O)C1=CSC1 → C=C(O)C1=CSC1: 282 ± 2, 49 ± 2
- C=CCO/C=C/CN → C=CCO/C=[C-]/C[NH3+]: 288 ± 2, 277 ± 2
- O=C1NNN1 → OC1=NNN1: 293 ± 2, 63 ± 1
- CC1=NC(F)C=C1 → C=C1C=CC(F)N1: 303 ± 2, 1 ± 2
- C=C(Cl)C(F)C(=O)OC → C=C(Cl)/C(F)=C(\O)OC: 303 ± 3, 100 ± 3
- CPC1=C(C)N(C)C1 → [CH2-]C1=C(PC)C[NH+]1C: 319 ± 2, 177 ± 2
- COCC(=O)C1CS1 → CO/C=C(\O)C1CS1: 331 ± 2, 26 ± 2